Calculated reactions (electronic energies, gas phase; relative to separate molecules; closed-shell steps only; machine-learned potential, ±3 kJ/mol)

Start: C1N[C@@H]2O[C@H]12.N=Nc1nc(=N)o[nH]1

| product | barrier (kJ/mol) | kind |
|---|---|---|
| N=c1nc(/N=[NH+]/[C@@H]2CN[C@@H]2[O-])[nH]o1 | 175 |  |

* * *

Start: C=C(F)C1CC1.OC1CCO1

| product | barrier (kJ/mol) | kind |
|---|---|---|
| C[C@@](F)(O[C@H]1CCO1)C1CC1 | 207 | addition |

* * *

Start: C[C@@H]1[C@H]2CSC[C@@H]12

| product | barrier (kJ/mol) | kind |
|---|---|---|
| CCC1C=CSC1 | 325 |  |
| C=CC1CCSC1 | 327 |  |